Computed reactant, transition state and product (gas phase, electronic energies; machine-learned potential, ±0.8 kcal/mol)

C=C(N)C(=O)/C(C=N)=C/CC → CCC1CC(=[NH2+])C([O-])=C1C=N (ring closure (ring of 5))

Start (Å)
C 0.074 -1.973 1.228
C 0.814 -1.043 1.856
N 1.693 -1.279 2.896
C 0.761 0.388 1.444
O 1.364 1.227 2.082
C -0.031 0.783 0.228
C -1.359 1.347 0.477
N -1.840 1.359 1.660
C 0.523 0.642 -0.987
C -0.054 1.018 -2.315
C -0.241 -0.211 -3.202
H 0.085 -3.008 1.540
H -0.560 -1.693 0.404
H 1.922 -0.440 3.406
H 1.474 -2.065 3.481
H -1.902 1.734 -0.386
H -2.769 1.772 1.662
H 1.506 0.181 -1.031
H -1.000 1.545 -2.206
H 0.636 1.710 -2.804
H -0.950 -0.906 -2.755
H 0.704 -0.738 -3.337
H -0.611 0.072 -4.185

Saddle point (Å), 28.5 kcal/mol above the start
C 0.099 -1.508 0.548
C 0.693 -0.854 1.632
N 1.508 -1.399 2.538
C 0.555 0.623 1.729
O 0.900 1.214 2.750
C 0.023 1.086 0.466
C -0.877 2.217 0.340
N -1.280 2.899 1.349
C 0.318 0.238 -0.625
C -0.492 0.235 -1.891
C -0.197 -0.976 -2.767
H 0.470 -2.493 0.279
H -0.944 -1.340 0.335
H 1.868 -0.748 3.223
H 1.493 -2.378 2.747
H -1.189 2.458 -0.679
H -1.891 3.647 1.032
H 1.345 -0.072 -0.774
H -1.555 0.284 -1.654
H -0.256 1.147 -2.449
H -0.474 -1.901 -2.261
H 0.866 -1.031 -3.005
H -0.748 -0.925 -3.704

Product (Å), -1.0 kcal/mol from the start
C 0.521 -1.297 0.245
C 0.589 -0.794 1.629
N 0.800 -1.444 2.739
C 0.406 0.648 1.760
O 0.435 1.164 2.894
C 0.264 1.102 0.430
C 0.143 2.473 -0.004
N 0.000 3.459 0.809
C 0.297 -0.013 -0.586
C -0.973 -0.097 -1.436
C -0.874 -1.131 -2.549
H 1.434 -1.827 -0.034
H -0.308 -2.000 0.132
H 0.792 -0.830 3.557
H 0.952 -2.432 2.805
H 0.191 2.622 -1.088
H -0.050 4.328 0.280
H 1.145 0.121 -1.269
H -1.815 -0.319 -0.776
H -1.174 0.884 -1.870
H -0.680 -2.129 -2.154
H -0.062 -0.884 -3.234
H -1.796 -1.180 -3.126

Bond lengths, start to saddle to product (Å; atoms in order): C1–C9 3.46, 2.11, 1.55